Calculated reaction energies (gas phase, no zero-point energy; products apart; ±0.4 kcal/mol)

C=C(O)C(C)(C#CC)CC
1. C=C=O.CC=C=C(C)CC; reaction energy +17.0 kcal/mol
2. C=C=C1[C@](C)(O)[C@@]1(C)CC; reaction energy +20.6 kcal/mol
3. CC#CC(C)(CC)C(C)=O; reaction energy -11.2 kcal/mol
4. C#CO.CC=C=C(C)CC; reaction energy +50.6 kcal/mol
5. C=C=O.CC#CC(C)CC; reaction energy +16.6 kcal/mol